Calculated barriers (gas phase, no zero-point energy; relative to separate molecules; closed-shell steps only; machine-learned potential)

reactant: O=CCC#CO.O=CCN1CO1
product: O=C=C(CC=O)C(O)CN1CO1
barrier: 3 ± 1 kcal/mol

reactant: O=CCC#CO.O=CCN1CO1
product: O=C=CCC=O.O=CCN1CO1
barrier: 34 ± 1 kcal/mol

reactant: O=CCC#CO.O=CCN1CO1
product: O=CC=C=C(O)OCCN1CO1
barrier: 35 ± 1 kcal/mol

reactant: O=CCC#CO.O=CCN1CO1
product: O=CC/C(=C\O)O/C=C/N1CO1
barrier: 40 ± 1 kcal/mol

* * *

reactant: C=C(OPO)C(N)S
product: C=C(OPO)C([NH3+])[S-]
barrier: 30 ± 1 kcal/mol

reactant: C=C(OPO)C(N)S
product: CC(=O)C(N)S.O=P
barrier: 33 ± 1 kcal/mol

reactant: C=C(OPO)C(N)S
product: C=C(O)C(N)S.O=P
barrier: 46 ± 1 kcal/mol

reactant: C=C(OPO)C(N)S
product: C#CC(N)S.OPO
barrier: 83 ± 1 kcal/mol

* * *

reactant: C=C=C(C)[C@H]1N[C@@H]1S
product: C=C=C(C)C(N)C=S
barrier: 31 ± 1 kcal/mol

reactant: C=C=C(C)[C@H]1N[C@@H]1S
product: C=C/C(C)=C\C(=N)S
barrier: 50 ± 2 kcal/mol

reactant: C=C=C(C)[C@H]1N[C@@H]1S
product: C=C1C(C)=CNC1S
barrier: 50 ± 1 kcal/mol

reactant: C=C=C(C)[C@H]1N[C@@H]1S
product: CC#CC.SC1C=N1
barrier: 51 ± 1 kcal/mol

reactant: C=C=C(C)[C@H]1N[C@@H]1S
product: CC#CCC(S)C=N
barrier: 56 ± 1 kcal/mol

reactant: C=C=C(C)[C@H]1N[C@@H]1S
product: C=C=C(C)CNC=S
barrier: 66 ± 1 kcal/mol

* * *

reactant: CN(C=C=O)C(N)O
product: CN(C=[NH2+])/C=C(/[O-])O
barrier: 21 ± 1 kcal/mol

reactant: CN(C=C=O)C(N)O
product: CN1C=C(O)NC1O
barrier: 38 ± 1 kcal/mol

reactant: CN(C=C=O)C(N)O
product: CNC=C=O.NC=O
barrier: 39 ± 1 kcal/mol

reactant: CN(C=C=O)C(N)O
product: CN(C=O)C=C=O.N
barrier: 41 ± 1 kcal/mol

reactant: CN(C=C=O)C(N)O
product: C/N=C/C=O.N=CO
barrier: 51 ± 1 kcal/mol

reactant: CN(C=C=O)C(N)O
product: CNC=C=O.N=CO
barrier: 55 ± 1 kcal/mol

reactant: CN(C=C=O)C(N)O
product: C/N=C\C=O.N=CO
barrier: 56 ± 1 kcal/mol

* * *

reactant: C#CC(C)(CCl)/N=C/C
product: C=C=C(C)CCl.CC#N
barrier: 42 ± 1 kcal/mol

reactant: C#CC(C)(CCl)/N=C/C
product: C=CN1C(=C)C1(C)CCl
barrier: 57 ± 1 kcal/mol

reactant: C#CC(C)(CCl)/N=C/C
product: C#CCC(C)(Cl)/N=C/C
barrier: 67 ± 1 kcal/mol

reactant: C#CC(C)(CCl)/N=C/C
product: C#CC(C)(CCl)NC=C
barrier: 69 ± 1 kcal/mol

* * *

reactant: C/C=C(\C)C=N.COC(F)CP
product: C/C=C(\C)[C@H](N)PC[C@H](F)OC
barrier: 73 ± 1 kcal/mol

reactant: C/C=C(\C)C=N.COC(F)CP
product: C/C=C(\C)CNC(F)(CP)OC
barrier: 109 ± 2 kcal/mol

* * *

reactant: C/C(S)=C(\C)CBr
product: Br.C=C(C)C(C)=S
barrier: 22 ± 1 kcal/mol

reactant: C/C(S)=C(\C)CBr
product: Br.C=C(C)C(=C)S
barrier: 42 ± 1 kcal/mol

reactant: C/C(S)=C(\C)CBr
product: CC(=S)C(C)CBr
barrier: 51 ± 1 kcal/mol

* * *

reactant: C=NPC(O)/C(F)=C/N
product: C=N/P=C/C(F)=C/N.O
barrier: 54 ± 1 kcal/mol

reactant: C=NPC(O)/C(F)=C/N
product: C=N.N/C=C(\F)C(O)=P
barrier: 63 ± 1 kcal/mol

reactant: C=NPC(O)/C(F)=C/N
product: C=NPC(O)=C=CN.F
barrier: 69 ± 1 kcal/mol

* * *

reactant: O=C(O)NCCl
product: C=N.Cl.O=C=O
barrier: 33 ± 1 kcal/mol

reactant: O=C(O)NCCl
product: C=NC(=O)O.Cl
barrier: 42 ± 1 kcal/mol

reactant: O=C(O)NCCl
product: NCCl.O=C=O
barrier: 47 ± 1 kcal/mol

reactant: O=C(O)NCCl
product: OC(O)=NCCl
barrier: 52 ± 1 kcal/mol

reactant: O=C(O)NCCl
product: O.O=C=NCCl
barrier: 59 ± 1 kcal/mol

reactant: O=C(O)NCCl
product: N=C(O)OCCl
barrier: 85 ± 1 kcal/mol

* * *

reactant: CCOC(Br)C(=C=CO)NN
product: CCOC(Br)/C(=C\C=O)NN
barrier: 38 ± 1 kcal/mol

reactant: CCOC(Br)C(=C=CO)NN
product: CC=O.NNC(/C=C\O)=C\Br
barrier: 50 ± 1 kcal/mol

* * *

reactant: N[C@]12CN[C@H]1C2.S=C1CNC1=S
product: S=C1CN[C@]1(S)N[C@]12CN[C@H]1C2
barrier: 29 ± 1 kcal/mol

* * *

reactant: COCNC(=O)O
product: COCN.O=C=O
barrier: 46 ± 1 kcal/mol

reactant: COCNC(=O)O
product: COCN=C(O)O
barrier: 54 ± 1 kcal/mol

reactant: COCNC(=O)O
product: C=NC(=O)O.CO
barrier: 57 ± 1 kcal/mol

reactant: COCNC(=O)O
product: COCN=C=O.O
barrier: 60 ± 1 kcal/mol

reactant: COCNC(=O)O
product: COCOC(=N)O
barrier: 67 ± 1 kcal/mol

reactant: COCNC(=O)O
product: C=O.CNC(=O)O
barrier: 86 ± 1 kcal/mol

reactant: COCNC(=O)O
product: OC1(O)COCN1
barrier: 86 ± 1 kcal/mol

reactant: COCNC(=O)O
product: COCO.N=C=O
barrier: 90 ± 1 kcal/mol